Calculated reactions and barriers (gas phase, electronic energies; products apart; closed-shell steps only; machine-learned potential, ±3 kJ/mol)

CCC[CH2:1][C:2](C)(CC)[F:3]>>CCC/[CH:1]=[C:2](\C)CC.[FH:3]
broken C1–H4, C2–F3; formed F3–H4
Ea = 245 kJ/mol; energy change 71 kJ/mol

CCC[CH2:1][C:2](C)(CC)[F:3]>>CCC/[CH:1]=[C:2](/C)CC.[FH:3]
broken C1–H4, C2–F3; formed F3–H4
Ea = 246 kJ/mol; energy change 70 kJ/mol